Calculated reactions, lowest barriers found (gas phase, no zero-point energy; products apart; closed-shell steps only)

O=C1CSCC[C@@]12CO[C@H]2Cl
→ C=C1CCSCC1=O.O=CCl: barrier 236 ± 3 kJ/mol, energy change +12 ± 3 kJ/mol  (retro-[2+2] cycloaddition)
→ C=O.O=C1CSCC/C1=C/Cl: barrier 283 ± 9 kJ/mol, energy change +78 ± 3 kJ/mol  (retro-[2+2] cycloaddition)
→ O=CC1(CCl)CCSCC1=O: barrier 288 ± 3 kJ/mol, energy change -61 ± 3 kJ/mol